Isomers by computed energy, kcal/mol (gas phase, electronic energies; best shapes found; machine-learned potential, ±0.5 kcal/mol)

isomer,energy
CC1=NCC(=O)S1,0
CC1=C([O-])CN=[S+]1,37
CC1(S)N=CC1=O,40
CC1=C([O-])C[N+]1=S,41
C=NSC(C)=C=O,45
CC12SN1CC2=O,49
CC1([S-])[NH+]=CC1=O,65
CC12SN1C=C2O,75
CC12C([O-])C3N1[S+]32,118

isomer,energy
CC1=CCC=C1N=C=O,0
CC1=C(N=C=O)C=CC1,1
C=C1CCC=C1N=C=O,3
CC1C=CC=C1N=C=O,3
O=C=N[C@@]12C=CC[C@@H]1C2,17

isomer,energy
C/P=C(C)/C=C/N,0
CP/C(C)=C/C=N,3
C=C(/C=C/N)PC,4
CP1CC1/C=C/N,4
CC1(/C=C/N)CP1,6
C=C(CC=N)PC,8
CPC1=CC(N)C1,16

isomer,energy
CC1=NCC(C)/C1=C/N,0
CC1=C(C=N)C(C)CN1,2
C=C1NCC(C)/C1=C/N,7
C=C1NC[C@@H](C)[C@H]1C=N,10